Hydrogen shift, calculated (gas phase, no zero-point energy; closed-shell steps only; from a machine-learned potential, ±0.6 kcal/mol)

barrier, reaction energy in kcal/mol
- CC1O[SiH2]OCC1=S → C[C@@H]1O[SiH]=[O+]C[C@@H]1[S-]: 46.8, +46.2
- CC[C@@H]1C=CN[C@@H]1C → CCC1CC=[NH+][C-]1C: 59.5, +30.3
- CC1(C)[SiH2][C@@H]2O[C@@H]21 → CC1(C)[SiH-][C@@H]2[OH+][C@@H]21: 61.6, +57.0
- C[C@@H]1O[C@@H](Cl)CC=C1N=O → C[C@@H]1[OH+][C@@H](Cl)C=C/C1=N/[O-]: 69.8, +55.0
- O[C@@]12CN[C@@H]1C2 → O[C@]12[CH-][C@H]1[NH2+]C2: 70.2, +60.1
- C=C=C1CCNC1 → C=[C-]C1=CC[NH2+]C1: 70.4, +59.8
- C=CC1(C)CCNC1 → C=CC1(C)[CH-]C[NH2+]C1: 74.7, +67.4
- O=C=C1O[SiH2]N(Br)OC1=O → O=C=C1O[SiH-]N(Br)[OH+]C1=O: 74.7, +74.3
- CC1[SiH2]N=C(OCCl)NC1=N → CC1=C([NH-])[NH2+]C(OCCl)=N[SiH2]1: 75.5, +52.5
- CC1=C(N)CCO1 → CC1=C(N)[CH-]C[OH+]1: 81.6, +72.5